Reactions found by calculation (gas phase, no zero-point energy; products apart; ±0.03 eV)

C=C(C)[C:1](C/C=N\C)([OH:2])[Br:3]>>C=C(C)[C:1](C/C=N\C)=[O:2].[BrH:3]
broken C1–Br3, O2–H4; formed Br3–H4
Ea = 1.21 eV, ΔE 0.34 eV

C=C(C)[C:1](Br)([OH:2])[CH2:3]/C=[N:4]\C>>C=C(C)[C:1](Br)=[O:2].C[NH:4]C=[CH2:3]
broken C1–C3, O2–H5; formed N4–H5
Ea = 1.97 eV, ΔE 0.29 eV

C/N=C\C[C:3]([C:2](C)=[CH2:1])([OH:4])[Br:5]>>C/N=C\C[C:3]([C:2](C)([CH3:1])[Br:5])=[O:4]
broken C3–Br5, O4–H6; formed C1–H6, C2–Br5
Ea = 2.31 eV, ΔE -0.52 eV

C=C(C)[C:1](Br)([OH:2])[CH2:3]/C=N\C>>C=C(C)/[C:1](Br)=[CH:3]\C=N/C.[OH2:2]
broken C1–O2, C3–H4; formed O2–H4
Ea = 3.06 eV, ΔE 0.56 eV